Lowest calculated barriers found (gas phase, no zero-point energy; relative to separate molecules; ±0.7 kcal/mol)

Reactions of C/C=C(\O)Br.N/C(Cl)=C\P
→ C[C@H](C(=O)Br)[C@@](N)(Cl)CP: barrier 14.6 kcal/mol, reaction energy -40.6 kcal/mol  (addition)
→ C[C@H](C(=O)Br)[C@H](P)[C@@H](N)Cl: barrier 33.4 kcal/mol, reaction energy -39.1 kcal/mol  (addition)
→ C[C@H]([C@@H](O)Br)[C@H](P)C(=N)Cl: barrier 35.2 kcal/mol, reaction energy -27.2 kcal/mol  (addition)
→ CC[C@](O)(Br)[C@@H](P)C(=N)Cl: barrier 36.2 kcal/mol, reaction energy -29.6 kcal/mol  (addition)
→ CC[C@](O)(Br)[C@H](P)C(=N)Cl: barrier 39.5 kcal/mol, reaction energy -27.7 kcal/mol  (addition)